Calculated start, saddle point and product (gas phase, no zero-point energy; ±3 kJ/mol)

CC(C)(N)C1=NCC=CO1 → C=CC=O.CC(C)(N)C#N (retro-[4+2] cycloaddition)

Start (Å)
C 0.830 1.025 -1.906
C -0.361 0.468 -1.129
C -0.863 -0.820 -1.797
N -1.386 1.502 -1.056
C 0.046 0.115 0.287
N -0.670 0.407 1.284
C -0.257 0.021 2.629
C 0.976 -0.824 2.642
C 1.626 -1.074 1.514
O 1.225 -0.588 0.291
H 1.613 0.281 -2.033
H 0.484 1.343 -2.889
H 1.237 1.895 -1.394
H -1.744 -1.195 -1.278
H -1.131 -0.605 -2.833
H -0.095 -1.594 -1.797
H -1.962 1.471 -1.887
H -1.977 1.333 -0.251
H -1.093 -0.503 3.097
H -0.114 0.936 3.210
H 1.347 -1.242 3.566
H 2.517 -1.673 1.425

Saddle point (Å), 175 kJ/mol above the start
C 0.539 1.220 -1.775
C -0.596 0.474 -1.083
C -0.697 -0.962 -1.604
N -1.824 1.255 -1.271
C -0.394 0.422 0.391
N -0.808 0.521 1.493
C 0.441 0.245 2.836
C 1.063 -0.986 2.587
C 1.632 -1.156 1.330
O 1.580 -0.254 0.439
H 1.469 0.668 -1.692
H 0.276 1.333 -2.827
H 0.663 2.209 -1.341
H -1.530 -1.482 -1.132
H -0.872 -0.930 -2.680
H 0.223 -1.510 -1.410
H -2.030 1.301 -2.262
H -2.606 0.795 -0.821
H -0.172 0.356 3.718
H 0.964 1.139 2.530
H 0.885 -1.846 3.215
H 2.041 -2.133 1.053

Product (Å), 51 kJ/mol from the start
C 0.284 1.503 -1.459
C -1.089 0.908 -1.160
C -1.159 -0.545 -1.636
N -2.108 1.777 -1.754
C -1.308 0.931 0.302
N -1.480 0.926 1.445
C 1.202 -0.570 3.140
C 1.997 -1.527 2.652
C 2.067 -1.817 1.208
O 1.529 -1.154 0.345
H 1.064 0.905 -0.995
H 0.435 1.502 -2.539
H 0.337 2.527 -1.099
H -2.140 -0.970 -1.425
H -0.994 -0.566 -2.714
H -0.396 -1.150 -1.151
H -1.947 1.829 -2.753
H -3.029 1.376 -1.625
H 1.150 -0.377 4.201
H 0.576 0.022 2.485
H 2.603 -2.146 3.300
H 2.655 -2.707 0.927

Changing bonds at start, saddle and product (Å; atoms numbered as listed): C5–O10 1.37, 2.09, 3.52; N6–C7 1.46, 1.85, 3.51